Loss of hydrogen chloride: 12 computed examples (electronic energies, gas phase; products apart; closed-shell steps only; machine-learned potential, ±0.6 kcal/mol)

reaction energy in kcal/mol
FC1=C2O[C@@H](Cl)C[C@H]12>>Cl.FC1=C2OC=CC12  16.9
CC(=O)OC(N)(Cl)C(C)C>>CC(=O)OC(=N)C(C)C.Cl  13.0
C/C(=N/S)NCCl>>C=N/C(C)=N\S.Cl  18.6
CC/C(C)=C(/CCl)SN>>C=C(SN)/C(C)=C\C.Cl  16.0
C=C1CN=C1C(N)(Cl)CC>>C=C1CN=C1C(=N)CC.Cl  13.8
CCC(=C=C(F)Cl)CF>>CC/C(C#CF)=C\F.Cl  27.0
CC(C)(F)C(C)(Cl)CC(=S)Cl>>C/C(=C\C(=S)Cl)C(C)(C)F.Cl  16.3
C=CC(Cl)(CC)C(C)=O>>C=C=C(CC)C(C)=O.Cl  23.5
CC(C)(F)C(C)(Cl)CC(=S)Cl>>C/C(=C/C(=S)Cl)C(C)(C)F.Cl  18.4
CNC(C)=C=C=C(C)Cl>>C=C=C=C=C(C)NC.Cl  28.6
C=C[C@@H](Cl)[C@@H](Br)OC>>C=C/C=C(\Br)OC.Cl  15.1
CCC(S)(Cl)CCPO>>C/C=C(/S)CCPO.Cl  15.5